Easiest reactions found, calculated (gas phase, no zero-point energy; products apart; ±0.6 kcal/mol)

C[C@@]1(Cl)CC[C@@H](N)OC1
  CC1=CCC(N)OC1.Cl   energy change 19.9 kcal/mol; Ea = 53.4 kcal/mol
  CC1=COC(N)CC1.Cl   energy change 16.9 kcal/mol; Ea = 58.1 kcal/mol
  CC(Cl)(CO)CC[C]N   energy change 43.6 kcal/mol; Ea = 58.9 kcal/mol
  CC(Cl)(CO)CCC=N   energy change 15.3 kcal/mol; Ea = 61.7 kcal/mol
  C[C@H]1CO[C@H](N)C[C@H]1Cl   energy change 1.6 kcal/mol; Ea = 66.6 kcal/mol
  CC(Cl)(CO)C/C=C/N   energy change 16.1 kcal/mol; Ea = 68.3 kcal/mol
  CC1(Cl)CC=COC1.N   energy change 18.9 kcal/mol; Ea = 80.5 kcal/mol
  CCC(C)(Cl)COC=N   energy change 10.9 kcal/mol; Ea = 103.7 kcal/mol